Computed reactions and barriers (gas phase, no zero-point energy; products apart; closed-shell steps only; machine-learned potential)

C[N:1](C)[CH:2](C1=CC1)[OH:3] → C1=C([CH:2]=[O:3])C1.C[NH:1]C (loss of dimethylamine): broken N1-C2, O3-H4; formed N1-H4; barrier 156 ± 2 kJ/mol   ΔE = 63 ± 2 kJ/mol

CN(C)[CH:1](C1=C[CH2:3]1)[OH:2] → CN(C)[CH:1]=C1C=[CH:3]1.[OH2:2] (loss of water): broken C1-O2, C3-H4; formed O2-H4; barrier 263 ± 2 kJ/mol   ΔE = 91 ± 2 kJ/mol

CN(C)C([OH:1])[C:2]1=[CH:3]C1 → CN(C)C1[O:1][C:2]12C[CH2:3]2 (rearrangement): broken O1-H4; formed O1-C2, C3-H4; barrier 296 ± 2 kJ/mol   ΔE = -29 ± 2 kJ/mol

---

C/C(F)=C(/NC=[CH2:1])[OH:2] → C/C(F)=C(/[NH+]=C\[CH3:1])[O-:2] ([1,5] hydrogen shift): broken O2-H3; formed C1-H3; barrier 111 ± 2 kJ/mol   ΔE = 51 ± 2 kJ/mol

C=C[NH:1]/C(=C(/C)F)[OH:2] → C=C[NH2+:1]/C(=C(/C)F)[O-:2] ([1,3] hydrogen shift): broken O2-H3; formed N1-H3; barrier 175 ± 2 kJ/mol   ΔE = 103 ± 2 kJ/mol

C=CN/C([OH:1])=[C:2](/C)F → C=CNC(=[O:1])[CH:2](C)F ([1,3] hydrogen shift): broken O1-H3; formed C2-H3; barrier 188 ± 2 kJ/mol   ΔE = -122 ± 2 kJ/mol

C/C(F)=C(\O)[NH:2]C=[CH2:1] → C/C(F)=C(O)/[N:2]=C/[CH3:1] ([1,3] hydrogen shift): broken N2-H3; formed C1-H3; barrier 265 ± 2 kJ/mol   ΔE = -21 ± 2 kJ/mol

C/[C:4](F)=C(\O)[NH:3][CH:2]=[CH2:1] → C[CH:4](F)C(O)=[NH:3].[CH:1]#[CH:2] (loss of acetylene): broken C1-H5, C2-N3; formed C4-H5; barrier 289 ± 2 kJ/mol   ΔE = 85 ± 2 kJ/mol

---

CC(Cl)[N:2]([O:1]C)[CH2:3]CCl → CC(Cl)/[N:2]=[CH:3]/CCl.C[OH:1] (loss of methanol): broken O1-N2, C3-H4; formed O1-H4; barrier 239 ± 3 kJ/mol   ΔE = -78 ± 3 kJ/mol

CON(C(C)Cl)[CH2:1][CH2:2][Cl:3] → CON(C(C)Cl)[CH:1]=[CH2:2].[ClH:3] (loss of hydrogen chloride): broken C1-H4, C2-Cl3; formed Cl3-H4; barrier 267 ± 3 kJ/mol   ΔE = 65 ± 3 kJ/mol

---

O=[C:3](C=[O:4])[CH:2]=[NH:1] → O=[C:3]=C[OH:4].[N:1]#[CH:2] (loss of hydrogen cyanide): broken N1-H5, C2-C3; formed O4-H5; barrier 197 ± 2 kJ/mol   ΔE = 119 ± 2 kJ/mol

N=C[C:1](=[O:2])[CH:3]=O → N=C[C:1][OH:2].[O+]#[C-:3] (loss of carbon monoxide): broken C1-C3, C3-H4; formed O2-H4; barrier 258 ± 2 kJ/mol   ΔE = 203 ± 2 kJ/mol

N=[CH:1]C(C=O)=[O:2] → N=[C:1]=C(C=O)[OH:2] ([1,3] hydrogen shift): broken C1-H3; formed O2-H3; barrier 337 ± 9 kJ/mol   ΔE = 35 ± 2 kJ/mol

---

C=C(Cl)C1C[O:1][C:2](=[NH:3])C1 → C=C(Cl)C(C[OH:1])C[C:2]#[N:3] (rearrangement): broken O1-C2, N3-H4; formed O1-H4; barrier 283 ± 3 kJ/mol   ΔE = 22 ± 3 kJ/mol

C=[C:1]([Cl:2])[CH:3]1COC(=N)C1 → C=[C:1]=[C:3]1COC(=N)C1.[ClH:2] (loss of hydrogen chloride): broken C1-Cl2, C3-H4; formed Cl2-H4; barrier 311 ± 3 kJ/mol   ΔE = 132 ± 3 kJ/mol

C=C(Cl)[CH:1]1CC(=N)[O:3][CH2:2]1 → C=C(Cl)[C:1](CC(=N)[OH:3])=[CH2:2] (rearrangement): broken C1-H4, C2-O3; formed O3-H4; barrier 366 ± 3 kJ/mol   ΔE = 18 ± 3 kJ/mol

C=C(Cl)C1C[O:1][C:2](=N)[CH2:3]1 → C=C(Cl)C(C[OH:1])[CH:3]=[C:2]=N (rearrangement): broken O1-C2, C3-H4; formed O1-H4; barrier 368 ± 3 kJ/mol   ΔE = 133 ± 3 kJ/mol

C=C(Cl)C1C[C:3](=N)[O:2][CH2:1]1 → C=C(Cl)C(C[CH:3]=N)[CH:1]=[O:2] (rearrangement): broken C1-H4, O2-C3; formed C3-H4; barrier 377 ± 3 kJ/mol   ΔE = 69 ± 3 kJ/mol

C=C(Cl)C1CO[C:1](=[NH:2])[CH2:3]1 → C=C(Cl)C(CO[C:1]#[N:2])[CH3:3] (rearrangement): broken C1-C3, N2-H4; formed C3-H4; barrier 440 ± 3 kJ/mol   ΔE = 83 ± 3 kJ/mol

---

CC1=CO[C:1]([OH:2])([Br:3])C1 → CC1=CO[C:1](=[O:2])C1.[BrH:3] (loss of hydrogen bromide): broken C1-Br3, O2-H4; formed Br3-H4; barrier 70 ± 3 kJ/mol   ΔE = -8 ± 3 kJ/mol

CC1=CO[C:1](O)([Br:2])[CH2:3]1 → Cc1co[c:1](O)[cH:3]1.[BrH:2] (loss of hydrogen bromide): broken C1-Br2, C3-H4; formed Br2-H4; barrier 102 ± 2 kJ/mol   ΔE = 38 ± 2 kJ/mol

CC1=C[O:1][C:2](Br)([OH:3])C1 → C/C(=C/[OH:1])C[C:2](Br)=[O:3] (rearrangement): broken O1-C2, O3-H4; formed O1-H4; barrier 180 ± 2 kJ/mol   ΔE = -9 ± 2 kJ/mol

C[C:1]1=C[O:2][C:3](Br)([OH:4])C1 → C[CH:1](C=[O:2])C[C:3](Br)=[O:4] (rearrangement): broken O2-C3, O4-H5; formed C1-H5; barrier 196 ± 2 kJ/mol   ΔE = -37 ± 2 kJ/mol

CC1=[CH:1][O:2][C:3](O)([Br:4])C1 → C/C(C[C:3](O)=[O:2])=[CH:1]/[Br:4] (rearrangement): broken C1-O2, C3-Br4; formed C1-Br4; barrier 201 ± 2 kJ/mol   ΔE = -56 ± 2 kJ/mol

---

COC[NH:3]C(=O)[C:2](C)=[CH2:1] → COC[N:3]1C(=O)[C:2]1(C)[CH3:1] (rearrangement): broken N3-H4; formed C1-H4, C2-N3; barrier 294 ± 3 kJ/mol   ΔE = 137 ± 3 kJ/mol

C=[C:1](C)[C:2](=O)[NH:3]COC → C=[CH:1]C.COC[N:3]=[C:2]=O (loss of propene): broken C1-C2, N3-H4; formed C1-H4; barrier 339 ± 3 kJ/mol   ΔE = 91 ± 3 kJ/mol

CC(C(NCO[CH3:3])=[O:2])=[CH2:1] → CC1=C([OH:2])NCO[CH2:3][CH2:1]1 (rearrangement): broken C3-H4; formed C1-C3, O2-H4; barrier 462 ± 3 kJ/mol   ΔE = 25 ± 3 kJ/mol

---

N#C[C@@H]1C(=C=O)OC[C@H:2]([OH:3])[O:1]1 → N#CC(C(=C=O)OC[CH:2]=[O:3])[OH:1] (rearrangement): broken O1-C2, O3-H4; formed O1-H4; barrier 212 ± 3 kJ/mol   ΔE = 28 ± 3 kJ/mol

N#C[C@H:1]1C(=[C:4]=O)OC[C@@H:3](O)[O:2]1 → N#C/[CH:1]=C(\OC[C:3](O)=[O:2])[CH:4]=O (rearrangement): broken C1-O2, C3-H5; formed C4-H5; barrier 233 ± 3 kJ/mol   ΔE = -130 ± 3 kJ/mol

N#C[C@@H:1]1O[C@H](O)CO[C:2]1=[C:3]=O → N#C[C:1]1=[CH:2]OCC(O)O1.[O+]#[C-:3] (loss of carbon monoxide): broken C1-H4, C2-C3; formed C2-H4; barrier 274 ± 3 kJ/mol   ΔE = -79 ± 3 kJ/mol

O=C=C1OC[C@@H]([OH:3])O[C@H]1[C:2]#[N:1] → O=C=C1OC[C@@H]2O[C@H]1[C:2](=[NH:1])[O:3]2 (rearrangement): broken O3-H4; formed N1-H4, C2-O3; barrier 289 ± 3 kJ/mol   ΔE = -10 ± 3 kJ/mol

N#C[C@H]1C(=C=O)O[CH2:3][C@@H:2](O)[O:1]1 → N#CC(C(=C=O)O/[CH:3]=[CH:2]/O)[OH:1] (rearrangement): broken O1-C2, C3-H4; formed O1-H4; barrier 312 ± 3 kJ/mol   ΔE = 75 ± 3 kJ/mol

N#C[C@H]1O[C@@H:1]([OH:2])[CH2:3]OC1=C=O → N#CC(O[CH:1]=[O:2])C(=C=O)O[CH3:3] (rearrangement): broken C1-C3, O2-H4; formed C3-H4; barrier 380 ± 3 kJ/mol   ΔE = -4 ± 3 kJ/mol